Addition: 6 computed examples (gas phase, no zero-point energy; relative to separate molecules; machine-learned potential)

(barrier, reaction energy; kcal/mol)
- C=C(C)C=C=O.N → C=C(C)/C=C(/N)O: 24.4 ± 0.5, -12.9 ± 0.5
- C1=CCC=C1.CN(C)/C=C/C1CC1 → CN(C)CC(C1C=CC=C1)C1CC1: 38.4 ± 0.9, -17.8 ± 0.9
- COC(=O)/C=C/N(C)C.O=[O+][O-] → CN(C)/C=C/C(=O)OCOOO: 25.3 ± 2.2, -51.5 ± 0.8
- CS.O=C=CBr → [CH2-][SH+]O/C=C\Br: 45.0 ± 0.4, 33.5 ± 0.4
- C#CC/C=C/N(C)C.O → C=C(O)C/C=C/N(C)C: 53.3 ± 0.6, -30.0 ± 0.6
- C=C(C)C=C=O.O=CO → C/C(=C/C=O)CC(=O)O: 40.4 ± 0.4, -26.7 ± 0.4